Isomers by computed energy, kcal/mol (gas phase, no zero-point energy; best shapes found; ±0.9 kcal/mol)

C/C=C\C(=O)c1ccc(C#N)cc1 < C=C[C@@H]1O[C@H]1c1ccc(C#N)cc1 < C=CC(=O)/C=C1/C=CC(C#N)=CC1
0.0, 25.2, 27.5